Computed reactions, easiest found (gas phase, no zero-point energy; products apart)

C[C@@H]1N=C=CO[C@]1(C)C#N
* C/C=C(/C)C#N.N#CC=O, activation energy 19 ± 1 kcal/mol; ΔE -34 ± 1 kcal/mol
C=C=C(C)C(CC)=C(C)C
* C=C1C(C)=C(CC)C1(C)C, activation energy 33 ± 1 kcal/mol; ΔE -12 ± 1 kcal/mol
* C=C1C/C1=C(/CC)C(C)C, activation energy 74 ± 2 kcal/mol; ΔE 14 ± 1 kcal/mol
* C.C=C=C(C)C(=C)C(=C)C, activation energy 82 ± 2 kcal/mol; ΔE 18 ± 1 kcal/mol
CC(=O)OC(C)Cc1ccncc1
* C/C=C\c1ccncc1.CC(=O)O, activation energy 52 ± 1 kcal/mol; ΔE 17 ± 1 kcal/mol
* C=CCc1ccncc1.CC(=O)O, activation energy 54 ± 1 kcal/mol; ΔE 20 ± 1 kcal/mol
* C/C=C/c1ccncc1.CC(=O)O, activation energy 90 ± 1 kcal/mol; ΔE 15 ± 1 kcal/mol
* C[C@@H]1C=C2C=CN=C[C@H]2[C@](C)(O)O1, activation energy 95 ± 1 kcal/mol; ΔE 35 ± 1 kcal/mol
* C=COC(C)=O.Cc1ccncc1, activation energy 115 ± 1 kcal/mol; ΔE 28 ± 1 kcal/mol